Substituent effects on [R]C(C=CC=C)OC=C ([3,3] sigmatropic shift), computed (gas phase, electronic energies; lowest routes found; ±0.4 kcal/mol)

R = methoxy: C=C/C=C/C(OC)OC=C → C=CC(/C=C/OC)CC=O

| R | barrier (kcal/mol) | reaction energy (kcal/mol) |
|---|---|---|
| methoxy | 28.7 | -7.9 |
| H | 33.0 | -12.7 |
| methyl | 32.3 | -10.7 |
| fluoro | 37.6 | -4.0 |
| hydroxy | 34.3 | -6.6 |